Calculated start, saddle point and product (electronic energies, gas phase; machine-learned potential, ±2 kJ/mol)

CC(C)N/C(N)=C/Cl → CC(C)[NH2+]/C([NH-])=C/Cl ([1,3] hydrogen shift)

Start (Å)
C -0.2 -0.4 1.7
C -0.0 0.9 0.8
C 1.5 1.2 0.7
N -0.7 0.7 -0.5
C -0.6 -0.5 -1.2
N 0.7 -0.8 -1.6
C -1.6 -1.2 -1.4
Cl -1.5 -2.6 -2.5
H 0.2 -0.2 2.7
H 0.3 -1.2 1.3
H -1.3 -0.6 1.9
H -0.5 1.7 1.3
H 2.0 0.3 0.3
H 1.6 2.0 0.0
H 1.9 1.5 1.7
H -1.7 1.0 -0.4
H 0.8 -1.6 -2.2
H 1.2 -0.0 -1.9
H -2.6 -1.0 -1.0

Saddle point (Å), 205 kJ/mol above the start
C -0.8 0.1 1.8
C 0.0 0.8 0.8
C 1.5 0.4 0.8
N -0.5 0.8 -0.6
C -0.3 -0.5 -1.4
N 0.6 0.1 -2.3
C -0.8 -1.7 -1.1
Cl -0.5 -3.0 -2.2
H -0.5 0.3 2.8
H -0.8 -1.0 1.6
H -1.9 0.3 1.7
H -0.0 1.9 1.0
H 1.5 -0.6 0.6
H 2.1 1.0 0.1
H 1.9 0.5 1.8
H -1.5 1.0 -0.6
H 0.9 -0.5 -3.1
H 0.2 1.1 -1.5
H -1.5 -1.8 -0.3

Product (Å), 154 kJ/mol from the start
C -0.8 -0.0 1.7
C 0.1 0.8 0.8
C 1.5 0.4 0.7
N -0.5 0.8 -0.6
C -0.2 -0.4 -1.5
N 0.8 -0.1 -2.3
C -0.9 -1.5 -1.2
Cl -0.7 -3.0 -2.1
H -0.4 0.1 2.8
H -0.7 -1.1 1.5
H -1.8 0.3 1.7
H -0.0 1.9 1.1
H 1.6 -0.6 0.4
H 2.1 1.0 0.0
H 1.9 0.6 1.7
H -1.6 0.9 -0.5
H 1.0 -0.8 -2.9
H -0.2 1.5 -1.2
H -1.8 -1.6 -0.5

Bond lengths, start to saddle to product (Å; atoms in order): N6–H18 1.01, 1.37, 2.13; N4–H18 2.50, 1.25, 1.02